Calculated reactions and barriers (electronic energies, gas phase; products apart; closed-shell steps only)

reactant: CCON(C)[CH:1]([CH3:2])[F:3]
product: CCON(C)[CH:1]=[CH2:2].[FH:3]
bonds: broken C1-F3, C2-H4; formed F3-H4
barrier: 45.4 ± 0.6 kcal/mol
reaction energy: 18.7 ± 0.6 kcal/mol

reactant: CC[O:1][N:2](C(C)F)[CH3:3]
product: CC(F)[N:2]=[CH2:3].CC[OH:1]
bonds: broken O1-N2, C3-H4; formed O1-H4
barrier: 60.5 ± 0.6 kcal/mol
reaction energy: -15.6 ± 0.6 kcal/mol

reactant: CC[O:1][N:2](C)[CH:3](C)F
product: C/[N:2]=[C:3](/C)F.CC[OH:1]
bonds: broken O1-N2, C3-H4; formed O1-H4
barrier: 63.5 ± 2.1 kcal/mol
reaction energy: -21.3 ± 0.6 kcal/mol

reactant: C/C=C/[N:1](C1=[CH:4]C1)[CH2:2][NH2:3]
product: C/C=C/[N:1]=C1C[CH2:4]1.[CH2:2]=[NH:3]
bonds: broken N1-C2, N3-H5; formed C4-H5
barrier: 46.8 ± 0.6 kcal/mol
reaction energy: 7.0 ± 0.6 kcal/mol

reactant: C/[CH:1]=C/[N:2](C1=CC1)[CH2:3][NH2:4]
product: C[CH2:1]/C=[N:2]/C1=CC1.[CH2:3]=[NH:4]
bonds: broken N2-C3, N4-H5; formed C1-H5
barrier: 50.3 ± 0.6 kcal/mol
reaction energy: 22.7 ± 0.6 kcal/mol

reactant: C/C=C/[N:1](C1=CC1)[CH2:2][NH2:3]
product: C/C=C/[NH:1]C1=CC1.[CH2:2]=[NH:3]
bonds: broken N1-C2, N3-H4; formed N1-H4
barrier: 57.9 ± 0.7 kcal/mol
reaction energy: 22.0 ± 0.6 kcal/mol

reactant: C/[CH:1]=[CH:2]/N(CN)[C:3]1=C[CH2:4]1
product: C[CH2:1][CH:2]1N(CN)[C:3]12C=[CH:4]2
bonds: broken C4-H5; formed C1-H5, C2-C3
barrier: 75.2 ± 0.6 kcal/mol
reaction energy: 19.8 ± 0.6 kcal/mol